Computed reactions, easiest found (electronic energies, gas phase; relative to separate molecules; ±0.03 eV)

reactant: C=C1CCC=N1.PC(S)/C=C/Br
product: P[C@@H](S)[C@H]1[C@@H]2CCC(=N2)C[C@@H]1Br
barrier: 1.42 eV
reaction energy: +0.18 eV

reactant: C=C1CCC=N1.PC(S)/C=C/Br
product: P[C@@H](S)[C@H]1CC2=N[C@H](CC2)[C@@H]1Br
barrier: 1.52 eV
reaction energy: +0.08 eV

reactant: CC#CCC#N.O/C=C(\O)S
product: C/C(=C\CC#N)C(O)C(O)=S
barrier: 0.96 eV
reaction energy: -2.07 eV

reactant: CC#CCC#N.O/C=C(\O)S
product: C/C=C(\CC#N)C(O)(S)C=O
barrier: 1.25 eV
reaction energy: -1.79 eV